Loss of hydrogen chloride: 14 computed examples (gas phase, electronic energies; products apart; closed-shell steps only; ±0.6 kcal/mol)

reaction energy, barrier in kcal/mol
C=NC(O)=C=C(O)Cl>>C=NC(=O)C#CO.Cl  11  24
C[C@H]1C(=O)PN[C@@H]1Cl>>CC1C=NPC1=O.Cl  18  29
C=C(F)[C@]1([C@@H](O)Cl)CCC1=O>>C=C(F)C1(C=O)CCC1=O.Cl  10  36
C[C@]1(Cl)C[C@@H](F)N1>>CC1=CC(F)N1.Cl  28  37
CC[C@](O)(S)[C@@H](C)Cl>>CCC(=O)C(C)S.Cl  5  37
CC[C@H](C)[C@@](Cl)(CC)CO>>CC/C(C)=C(\CC)CO.Cl  19  46
CC[C@](C)(Cl)[C@H](C)C(O)O>>C/C=C(\C)C(C)C(O)O.Cl  15  51
CCCB1C(Cl)CCN1C>>CCCB1C=CCN1C.Cl  16  53
CC[C@H](Cl)[C@@H](P)CN>>CC/C=C(/P)CN.Cl  19  55
C=N[C@](C)(Br)[C@@](C)(Cl)CC>>C=NC(C)(Br)C(=C)CC.Cl  19  57
C[C@H](Cl)[C@]1(C)CO1>>C=CC1(C)CO1.Cl  20  57
N=C(O)[C@H]1ONC[C@@H]1Cl>>Cl.N=C(O)C1=CCNO1  14  65
O[C@]1(F)COC[C@H]1Cl>>Cl.O=C(F)C1COC1  17  77
N=C/C(Cl)=C/N>>Cl.N=C=C=CN  39  84